Calculated start, saddle point and product (electronic energies, gas phase; from a machine-learned potential, ±0.019 eV)

CNCCP → C=C.CNP (loss of ethylene)

Start (Å)
C 0.8 2.0 -0.5
N 0.6 0.7 0.0
C -0.7 0.2 -0.1
C -0.9 -1.2 0.4
P 0.2 -2.3 -0.5
H 0.7 2.0 -1.6
H 1.8 2.4 -0.3
H 0.1 2.8 -0.1
H 0.9 0.7 1.0
H -1.0 0.2 -1.2
H -1.4 0.9 0.4
H -0.6 -1.2 1.5
H -1.9 -1.5 0.3
H 1.4 -2.1 0.2
H -0.1 -3.5 0.2

Saddle point (Å), 2.54 eV above the start
C 1.0 1.3 -0.7
N 0.5 0.3 0.2
C -1.2 0.3 0.3
C -1.6 -1.1 0.2
P 0.8 -1.4 -0.3
H 0.6 1.1 -1.7
H 2.1 1.3 -0.8
H 0.7 2.3 -0.4
H 0.9 0.5 1.1
H -1.5 1.0 -0.4
H -1.4 0.7 1.3
H -1.9 -1.7 1.0
H -2.1 -1.4 -0.8
H 2.2 -1.1 -0.2
H 0.8 -2.1 0.9

Product (Å), +0.76 eV from the start
C 1.5 1.6 -0.8
N 1.3 0.6 0.2
C -2.1 -0.1 0.4
C -2.6 -1.3 0.3
P 1.3 -1.1 -0.3
H 0.9 1.4 -1.7
H 2.6 1.7 -1.1
H 1.2 2.6 -0.4
H 1.8 0.7 1.1
H -2.0 0.6 -0.4
H -1.9 0.3 1.4
H -2.7 -2.0 1.1
H -2.8 -1.7 -0.7
H 2.6 -1.5 -0.0
H 0.8 -1.7 0.8

Bond lengths, start to saddle to product (Å; atoms in order): N2–C3 1.45, 1.74, 3.52; C4–P5 1.86, 2.46, 3.97; N2–P5 3.12, 1.84, 1.70


CPC(C)C1=NN1 → CC1C(=N)NP1C

Start (Å)
C 0.3 1.1 -2.2
P 0.1 1.6 -0.4
C 0.5 0.0 0.5
C 0.3 0.2 2.0
C -0.3 -1.1 0.0
N -1.3 -1.4 -0.7
N -0.4 -2.5 0.2
H 1.4 0.9 -2.3
H 0.0 1.9 -2.8
H -0.2 0.2 -2.4
H -1.3 1.5 -0.3
H 1.5 -0.2 0.3
H -0.7 0.5 2.2
H 1.0 1.0 2.3
H 0.6 -0.7 2.5
H -0.9 -2.7 1.0

Saddle point (Å), 0.78 eV above the start
C 0.6 1.2 -2.1
P -0.2 1.5 -0.4
C 0.4 -0.1 0.4
C 0.6 0.1 1.9
C -0.7 -1.0 0.1
N -1.7 -0.7 -0.6
N -0.8 -2.3 0.4
H 1.6 1.4 -2.0
H 0.1 1.8 -2.8
H 0.5 0.1 -2.4
H -1.5 0.7 -0.7
H 1.3 -0.4 -0.0
H -0.3 0.5 2.4
H 1.4 0.8 2.2
H 0.8 -0.9 2.4
H -1.5 -2.5 1.2

Product (Å), -2.71 eV from the start
C 0.5 1.3 -2.0
P -0.4 1.3 -0.4
C 0.5 -0.1 0.5
C 0.9 0.0 1.9
C -0.7 -1.0 0.2
N -1.4 -0.1 -0.6
N -1.0 -2.1 0.8
H 1.4 1.9 -1.9
H -0.1 1.8 -2.8
H 0.8 0.3 -2.4
H -2.4 -0.2 -0.7
H 1.4 -0.5 -0.1
H 0.1 0.4 2.5
H 1.8 0.7 2.0
H 1.2 -0.9 2.4
H -1.9 -2.4 0.5

Bond lengths, start to saddle to product (Å; atoms in order): P2–H11 1.41, 1.56, 2.52; N6–N7 1.69, 2.11, 2.45; P2–N6 3.37, 2.65, 1.75; N6–H11 2.94, 1.40, 1.01